Loss of hydrogen fluoride, calculated barrier (gas phase, electronic energies; closed-shell steps only; ±3 kJ/mol)

(barrier; kJ/mol)
- CNC(C)(F)N(C)C → C/N=C(/C)N(C)C.F: 115
- C/C=C1/COC1(O)F → C/C=C1/COC1=O.F: 129
- CC(O)SC(=S)C(=N)F → CC1OC(=N)C(=S)S1.F: 206
- CC(=O)[C@H](C)CC[C@H](C)F → C=CCCC(C)C(C)=O.F: 256
- CCC(F)(C#N)C(C)C → C/C=C(\C#N)C(C)C.F: 256
- CP(O)C(CCF)NN → C=CC(NN)P(C)O.F: 271
- CO[C@H](C)[C@@](F)(Br)/C=C\O → CO/C(C)=C(Br)/C=C\O.F: 289
- C/C(F)=C1/SCCC1C → C=C=C1SCCC1C.F: 302